Computed activation energies (gas phase, no zero-point energy; relative to separate molecules; closed-shell steps only; from a machine-learned potential)

{"reactant": "CC[C@@H]1CO[C@](O)(Br)S1", "reactions_kcal_mol": [{"product": "Br.CCC1COC(=O)S1", "barrier": 10.3, "error": 0.7, "type": "loss of hydrogen bromide"}, {"product": "CCC(S)COC(=O)Br", "barrier": 40.0, "error": 0.6}, {"product": "CCC(CO)SC(=O)Br", "barrier": 44.8, "error": 0.6}, {"product": "CCC(CBr)SC(=O)O", "barrier": 50.7, "error": 0.6}, {"product": "CCC(Br)COC(O)=S", "barrier": 59.2, "error": 0.6}, {"product": "C/C=C/COC(O)(S)Br", "barrier": 70.9, "error": 0.6}, {"product": "C/C=C\\COC(O)(S)Br", "barrier": 73.8, "error": 0.6}]}

* * *

{"reactant": "C=C/C(=C\\O)NO", "reactions_kcal_mol": [{"product": "C/C=C(\\C=O)NO", "barrier": 26.6, "error": 0.5, "type": "[1,5] hydrogen shift"}, {"product": "C=C/C(CO)=N\\O", "barrier": 51.4, "error": 0.5, "type": "[1,3] hydrogen shift"}, {"product": "ONC1=CCC1O", "barrier": 53.5, "error": 0.6, "type": "ring closure (ring of 4)"}, {"product": "C/C=C(/C=O)NO", "barrier": 60.1, "error": 0.5, "type": "[1,5] hydrogen shift"}]}

* * *

{"reactant": "C=C1CCN1NC", "reactions_kcal_mol": [{"product": "C=N.CC1=NCC1", "barrier": 43.3, "error": 0.6}, {"product": "C[N-][N+]1=C(C)CC1", "barrier": 48.5, "error": 0.5, "type": "[1,4] hydrogen shift"}, {"product": "C=C.C=C=NNC", "barrier": 56.3, "error": 0.5, "type": "retro-[2+2] cycloaddition"}]}

* * *

{"reactant": "NC(=S)C(Cl)(/C=N/S)OCCl", "reactions_kcal_mol": [{"product": "N=C(S)C(Cl)(/C=N/S)OCCl", "barrier": 41.6, "error": 0.8, "type": "[1,3] hydrogen shift"}, {"product": "N=C1S[C@@H](NS)[C@@]1(Cl)OCCl", "barrier": 42.7, "error": 0.8}, {"product": "S=C1N[C@@H](NS)[C@@]1(Cl)OCCl", "barrier": 43.8, "error": 0.8}, {"product": "NC(=S)C(Cl)(/C=[NH+]/[S-])OCCl", "barrier": 51.1, "error": 0.8, "type": "[1,2] hydrogen shift"}]}

* * *

{"reactant": "CN1OC1(F)S.NB1CC=C1Cl", "reactions_kcal_mol": [{"product": "C=C[C@@]1(Cl)B(N)O[C@](F)(S)N1C", "barrier": 34.8, "error": 2.2}, {"product": "CN1O[C@@]1(F)S[C@@H]1CB(N)[C@H]1Cl", "barrier": 50.3, "error": 0.9, "type": "addition"}]}

* * *

{"reactant": "C[C@@H]1N=C[C@H]2CO[C@@H]12", "reactions_kcal_mol": [{"product": "COC1C=CN=C1C", "barrier": 59.2, "error": 2.1}, {"product": "CC1=NC=CCOC1", "barrier": 59.7, "error": 0.6}, {"product": "C=O.CC1C=CC=N1", "barrier": 61.8, "error": 0.6, "type": "retro-[2+2] cycloaddition"}, {"product": "C=C/C=N\\C(C)C=O", "barrier": 66.1, "error": 0.6}, {"product": "CC1=CC(CO)C=N1", "barrier": 66.7, "error": 0.6}]}